Isomers by computed energy, kcal/mol (gas phase, no zero-point energy; best shapes found; ±0.6 kcal/mol)

C[C@H]1[C@H]2N[C@@H]1CC[C@H]2C  0.0
C=C[C@@H](C)[C@@H](N)C(=C)C  9.0
C=C(C)[C@@H]1N[C@H](C)[C@H]1C  11.1